Isomers, calculated energies in kcal/mol (electronic energies, gas phase; best shapes found)

isomer,energy
CC#C/C(C)=C(\Cl)NC,0.0
CC=C=C(C)C1(Cl)CN1,10.2 ± 0.6
CC#C[C@@]1(C)[C@H](Cl)N1C,13.5 ± 0.6

isomer,energy
NS[C@@]12CC[C@@H](NO1)O2,0.0
NOC1(SN)CC=CO1,8.1 ± 0.6
NO[C@@]12C[C@@H](CO1)NS2,8.9 ± 0.6
NO/C(=C\CC=O)SN,17.7 ± 0.6
NO[C@@]1(SN)C[C@H]1C=O,21.7 ± 0.7

isomer,energy
CC1=C(C)SC(C)[SiH2]C1,0.0
CC1=C(C)SCC[SiH2]C1,1.1 ± 0.6
CC[SiH2]/C=C(/C)C(C)=S,15.3 ± 0.6
C=C[SiH2]CC(C)C(C)=S,19.7 ± 0.6
C=C=C(C)C[SiH2]C(C)S,32.0 ± 0.6

isomer,energy
C=C/C=C(\C)C(=C)C#N,0.0
C=C(C#N)C1(C)C=CC1,14.4 ± 0.6
C[C@@]12C[C@H]3C[C@]1(C#N)[C@H]32,22.9 ± 0.6
C[C@@]1(C#N)[C@H]2C=C[C@]21C,31.0 ± 0.6
C=C=C=NC1C=C(C)C1,57.5 ± 0.6
C[C@@]12C[C@H]3CC1=C=N[C@H]32,89.6 ± 2.1